[1,4] hydrogen shift: 12 computed examples (gas phase, electronic energies; closed-shell steps only; from a machine-learned potential)

barrier, reaction energy in kcal/mol
C/C(=N\C(C)N)C(S)=C=O | C/C(NC(C)N)=C(/[S-])C#[O+] | 11 ± 1 | -2 ± 1
C[C@@H]1S[C@]1(N[O-])[S+]=O | C[C@@H]1S[C@]1(N=O)SO | 21 ± 2 | -14 ± 2
CC(=O)/N=C/C(=O)O | CC(=O)/[NH+]=C/C(=O)[O-] | 21 ± 1 | 20 ± 1
CSC(=C=C=O)ON | C/[S+]=C(/C=C=O)O[NH-] | 28 ± 1 | 24 ± 1
CCC(C)=C=CN(C)C | C=[N+](C)[CH-]/C=C(/C)CC | 37 ± 1 | 10 ± 1
C/N=N\C=C(C)C | C=C(C)[CH-]/[NH+]=N\C | 40 ± 1 | 9 ± 1
C#CCC/C([O-])=C/C(=O)CCC | [CH-]=C=CCC(=O)CC(=O)CCC | 46 ± 1 | 28 ± 1
[N-]=[N+]=CCCBr | N=N/C=C\CBr | 57 ± 1 | 4 ± 1
C/C=C(\OC)C(=S)CC | C=[O+]/C(CC)=C(\[S-])CC | 58 ± 1 | 34 ± 2
CP1C=CC1F | CP1=CCC=1F | 72 ± 1 | 60 ± 2
[NH2+]=C1CC(F)=C1[S-] | NC1=CC(F)=C1S | 75 ± 1 | 26 ± 1
C=C1CC(F)(Br)CO1 | CC1=[O+][CH-]C(F)(Br)C1 | 85 ± 1 | 42 ± 1